Computed reactions and their energies (electronic energies, gas phase; reactants and products apart; closed-shell steps only)

**BrC1C[SiH2]S1.CC1OCCS1**
- CCS[C@H](C)O[Si@H]1C[C@H](Br)S1: ΔE = -48.6 ± 0.8 kcal/mol

**C1OC2=C(C2)O1.CS/C=C(/C)O**
- CS[C@H](C(C)=O)[C@@]12C[C@@H]1OCO2: ΔE = -82.5 ± 0.8 kcal/mol  (addition)
- C=C(O)[C@H](SC)[C@]12C[C@H]1OCO2: ΔE = -68.9 ± 0.8 kcal/mol  (addition)

**COC(C)N=S.O=C(F)/N=N\C(O)=[NH+]/[O-]**
- COC(C)NSN(/N=C(\[O-])F)C(O)=[N+]=O: ΔE = -34.1 ± 2.3 kcal/mol  (addition)

**CN1NCCC2=C1N2**
- C=C1N/C1=N\C.C=N: ΔE = -22.3 ± 0.6 kcal/mol  (retro-[4+2] cycloaddition)

**COCN1N(C)[S+]1[BH2-]C1(C)ON2ON=C21**
- COCN1N(C)[S+]1[BH2-]C1(C)ON=C1N=O: ΔE = -50.5 ± 2.3 kcal/mol  (ring opening)
- COCN1N(C)[S+]1[BH2-]C(C)=O.N#CN=O: ΔE = -60.8 ± 1.1 kcal/mol

**C=C1COCC1C**
- C=C(C)C(C)C=O: ΔE = -4.7 ± 0.3 kcal/mol
- C=C(C)C(=C)CO: ΔE = +4.9 ± 0.3 kcal/mol
- C=CCOCC=C: ΔE = +21.9 ± 0.3 kcal/mol
- C[C@]12COC[C@H]1C2: ΔE = +3.2 ± 0.3 kcal/mol

**NSC=S**
- N.S=C=S: ΔE = -16.2 ± 0.3 kcal/mol  (loss of ammonia)
- [H][H].[NH+]#S#C[S-]: ΔE = +72.2 ± 2.0 kcal/mol  (loss of hydrogen)

**C[C@H]1C2CSP(C)N1[C@H]2C**
- C=C[C@@H]1CSP(C)N[C@H]1C: ΔE = -12.2 ± 0.7 kcal/mol